Calculated reactions, lowest barriers found (gas phase, no zero-point energy; products apart; closed-shell steps only; from a machine-learned potential)

product, barrier, reaction energy (kcal/mol)

O=C1CS1
C=S.[C-]#[O+]	29.7 ± 0.3	+5.1 ± 0.3
S=C1CO1	40.9 ± 0.3	+18.9 ± 0.3
O=C=CS	45.9 ± 0.3	+1.3 ± 0.3
O=CC=S	53.8 ± 0.3	+2.9 ± 0.3
CCSC#CC(C)O
C=C.CC(O)C=C=S	41.7 ± 0.6	+13.2 ± 0.6
C/C=[S+]\[C-]=C\C(C)O	68.7 ± 0.6	+32.7 ± 0.6
C=CC#CSCC.O	68.8 ± 0.6	+11.2 ± 0.6
C#CSCC.CC=O	75.5 ± 0.6	+16.0 ± 0.6
CCS/C=C1/OC1C	79.0 ± 0.6	+4.3 ± 0.6
C.CCSC#CC=O	94.2 ± 0.6	+11.6 ± 0.6
COC1NCOCC1=O
CO.O=C1C=NCOC1	57.2 ± 0.6	+14.1 ± 0.6
C=NC(OC)C(=O)CO	63.3 ± 0.6	+8.6 ± 0.6
C=C(O)C(NC=O)OC	65.5 ± 0.6	-11.1 ± 0.6
CO[C@@H]1N2COC[C@@]12O	67.2 ± 0.6	+16.6 ± 0.6
COC1NCOC=C1O	74.7 ± 0.6	+3.7 ± 0.6
C/C=C1\SNC1(F)OC
C/C=C1\S2=NC12OC.F	40.4 ± 0.6	+5.3 ± 0.6
C/C=C(\SNC)C(=O)F	65.0 ± 0.7	-27.1 ± 0.6
CC[C@@]12SN1[C@@]2(F)OC	88.0 ± 0.6	+22.4 ± 0.6